Loss of acetone, calculated reaction energy and barrier (gas phase, electronic energies; products apart; closed-shell steps only)

(reaction energy, barrier; kcal/mol)
C=CSC(C)(C)O | C=CS.CC(C)=O | +11.2 ± 0.5 | 46.6 ± 0.5
C=C(C(CC)CN)C(C)(C)O | C=CC(CC)CN.CC(C)=O | +9.9 ± 0.8 | 86.1 ± 0.8
CC(C)(O)OC(=O)Cl | CC(C)=O.O=C(O)Cl | +11.2 ± 0.6 | 16.3 ± 0.6
CC1(C)OCCC1(F)F | CC(C)=O.FC1(F)CC1 | +34.4 ± 0.6 | 90.8 ± 2.1
CC(=O)CC(O)C(=O)O | CC(C)=O.O=CC(=O)O | +22.9 ± 0.4 | 101.1 ± 0.4
C=CC(=O)OC(C)C | CC(C)=O.CC=C=O | +25.6 ± 0.3 | 63.6 ± 0.3
CC(=O)CC(O)B(O)O | CC(C)=O.O=CB(O)O | +20.9 ± 0.6 | 101.4 ± 0.7
C=CSC(C)(C)O | CC(C)=O.CC=S | +8.5 ± 0.5 | 34.0 ± 0.5